Loss of hydrogen fluoride: 12 computed examples (electronic energies, gas phase; products apart; closed-shell steps only; from a machine-learned potential, ±0.7 kcal/mol)

reaction energy in kcal/mol
C[C@@H](F)[C@H](F)[C@H](C)[SiH3] → C/C=C(/F)C(C)[SiH3].F: 12.9
C[C@](F)(CBr)[C@@]1(O)N[C@@H]1O → C/C(=C\Br)[C@@]1(O)N[C@@H]1O.F: 17.6
C#C[C@](S)(CC)[C@@H](F)C(C)C → C#CC(C(=S)CC)C(C)C.F: 5.8
CCC(C)(S)/C=C(\F)C=O → CCC(C)(S)C=C=C=O.F: 23.8
C=CC(=C)C(C)(F)NCC → C=CC(=C)C(=C)NCC.F: 16.4
C[C@@H](F)[C@H](F)[C@H](C)[SiH3] → C/C([SiH3])=C\C(C)F.F: 12.4
CC/C(O)=C(/C)C(F)F → C/C=C(O)/C(C)=C/F.F: 17.4
NC(N)C(N)F → F.N[C]C(N)N: 52.0
CCC(F)(CCl)CCNC → CC/C(=C\Cl)CCNC.F: 14.5
CN1C[C@H]1[C@@](N)(O)N(O)F → CN1C[C@H]1[C@@](N)(O)N=O.F: -14.2
C=C[C@H]1CC=N[C@H](F)O1 → C=CC1C=CN=CO1.F: 13.0
C=C/C(C)=C(\C)C(F)CF → C=C/C(C)=C(C)/C=C/F.F: 9.1